Loss of bromomethane, calculated (gas phase, no zero-point energy; products apart; closed-shell steps only; machine-learned potential, ±2 kJ/mol)

reaction energy, barrier in kJ/mol
CSCC(C)(O)CBr | CBr.CS/C=C(\C)O | +93 | 433
C/C(F)=C(\S)CBr | CBr.CC(F)=C=S | +151 | 352
CNC1(Br)CCCO1 | CBr.N=C1CCCO1 | +45 | 283
O=C(CS)C(O)(Br)CBr | CBr.O=C(Br)C(=O)CS | +70 | 390
CSCC(C)(O)CBr | CBr.CSCC(C)=O | +50 | 371
CSC(Br)CO | CBr.OCC=S | +91 | 345
CCCC(O)(Br)OC | CBr.CCCC(=O)O | -45 | 228
COC(Br)CO | CBr.O=CCO | +33 | 306